Calculated barriers (gas phase, no zero-point energy; relative to separate molecules; closed-shell steps only; from a machine-learned potential)

**CCC(O)=C(N)N**
* CC/C(O)=C(/[NH-])[NH3+], barrier 2.43 ± 0.02 eV  ([1,3] hydrogen shift)
* C.C=C(O)C(=N)N, barrier 2.93 ± 0.02 eV  (loss of methane)
* CCC(=O)C(=N)N.[H][H], barrier 2.95 ± 0.02 eV  (loss of hydrogen)

---

**C/C=C(\S)[C@H](C)[C@@H]1NC[C@H]1C**
* C/C=C(\S)C(C)/C=C/C.C=N, barrier 2.89 ± 0.09 eV  (retro-[2+2] cycloaddition)
* C/C=C(S)/C(C)=C/C(C)CN, barrier 4.01 ± 0.03 eV
* C[C@H]1[C@@H](S)[C@H](C)N2C[C@@H](C)[C@H]12, barrier 4.24 ± 0.03 eV

---

**CCC(N)(B(C)N)N(C)C**
* C=NC.CC/C([NH3+])=[B-](/C)N, barrier 3.03 ± 0.03 eV
* CB=N.CCC(N)N(C)C, barrier 3.83 ± 0.03 eV

---

**COC(O)(F)Br.N#CCC(=N)Cl**
* COC(F)(Br)OC(=N)CC#N.Cl, barrier 1.51 ± 0.04 eV

---

**CCC(C)(C[SiH2]O)NC**
* CC/C(C)=C\[SiH2]O.CN, barrier 2.47 ± 0.03 eV  (loss of methylamine)
* C=C(CC)C[SiH2]O.CN, barrier 3.15 ± 0.03 eV  (loss of methylamine)
* CCC(C)(C)NC.O=[SiH2], barrier 3.41 ± 0.03 eV
* C/C=C(\C)NC.C[SiH2]O, barrier 3.46 ± 0.03 eV
* CC.[CH2-]/[NH+]=C(\C)C[SiH2]O, barrier 3.55 ± 0.03 eV  (loss of ethane)
* C.CC/C(C[SiH2]O)=N/C, barrier 4.11 ± 0.09 eV  (loss of methane)
* C/N=C(\C)C[SiH2]O.CC, barrier 4.13 ± 0.03 eV  (loss of ethane)

---

**C[C@H]1CO[C@H]2[C@H](N)[C@H]2N1**
* C[C@H]1CO[C@@H](CN)C=N1, barrier 2.47 ± 0.03 eV

---

**NOC#CC1(Br)CCNO1**
* NC(=C=O)C1(Br)CCNO1, barrier 0.95 ± 0.09 eV  ([1,3] shift of a group)

---

**C/C=C(Br)/C(C=O)=N\C**
* C=N/C(C=O)=C(/Br)CC, barrier 1.67 ± 0.03 eV  ([1,5] hydrogen shift)
* C/C=C(\Br)[C]NC.[C-]#[O+], barrier 2.46 ± 0.03 eV  (loss of carbon monoxide)
* Br.C=NC(=C=CC)C=O, barrier 2.49 ± 0.03 eV  (loss of hydrogen bromide)
* C=[N+]1[C-](/C(Br)=C/C)C1O, barrier 3.89 ± 0.03 eV

---

**C=CN[SiH](C)C**
* C[SiH](C)CC=N, barrier 2.56 ± 0.02 eV  ([1,3] shift of a group)
* C/C=N/[SiH](C)C, barrier 2.87 ± 0.02 eV  ([1,3] hydrogen shift)
* C.C=C/N=[SiH]\C, barrier 3.54 ± 0.02 eV  (loss of methane)
* C=C1N[Si]1(C)C.[H][H], barrier 4.04 ± 0.02 eV  (loss of hydrogen)

---

**CC(=O)CF.O=Nc1n[nH]o[nH]o1**
* CC(O)(CF)[N+]1=NONO/C1=N\[O-], barrier 1.03 ± 0.04 eV  (addition)
* C/C(=C\F)OC1(N=O)NNONO1, barrier 1.70 ± 0.04 eV  (addition)

---

**CN1CCC=C(C=O)P1**
* C=[N+]1CCC/C(=C\[O-])P1, barrier 2.11 ± 0.03 eV  ([1,5] hydrogen shift)
* C=[N+]1CCC/C(=C/[O-])P1, barrier 2.19 ± 0.03 eV  ([1,5] hydrogen shift)
* CN1CCC=C2COP21, barrier 2.46 ± 0.03 eV
* C[N+]1=PC(C[O-])=CCC1, barrier 2.62 ± 0.03 eV  ([1,3] hydrogen shift)
* CN1CCCC(C=O)=P1, barrier 2.76 ± 0.03 eV  ([1,3] hydrogen shift)
* O/C=C1/PN2CCC1C2, barrier 3.47 ± 0.03 eV

---

**CCBN(C)SC**
* CCB(NC)SC, barrier 3.91 ± 0.02 eV